Calculated reactions (electronic energies, gas phase; machine-learned potential, ±3 kJ/mol)

From CC1=C(C)OC(C)(C)N1
- CC(C)=[NH+]/C(C)=C(/C)[O-]: Ea = 107 kJ/mol  (ring opening)
- CC(=O)C(C)N=C(C)C: Ea = 295 kJ/mol
- C=C(C)OC(C)C(C)=N: Ea = 298 kJ/mol
- C=C1[NH2+]C(C)(C)O[C-]1C: Ea = 331 kJ/mol  ([1,3] hydrogen shift)
- C=C=C(C)NC(C)(C)O: Ea = 356 kJ/mol